Lowest calculated barriers found (gas phase, no zero-point energy; products apart; closed-shell steps only; from a machine-learned potential, ±0.02 eV)

reaction, reaction energy, barrier (eV)
C#Cc1ccc(CC(=O)O)cc1 >> C#CC1=CCC(=C)C=C1.O=C=O  1.12  2.46
C#Cc1ccc(CC(=O)O)cc1 >> C#Cc1ccc(C)cc1.O=C=O  -0.28  3.23
C#Cc1ccc(CC(=O)O)cc1 >> C#CC1=C[C@@H]2OC(=O)C[C@H]2C=C1  1.42  3.69
C#Cc1ccc(CC(=O)O)cc1 >> C#CC1=C[C@@H]2O[C@H](O)C=C2C=C1  2.17  3.92
CS(=O)c1ccc(O)cc1 >> [CH2-][S+](O)c1ccc(O)cc1  1.27  2.20
CS(=O)c1ccc(O)cc1 >> CS(=O)C1=CCC(=O)C=C1  0.82  3.16
CS(=O)c1ccc(O)cc1 >> CSC1=CC=C(O)C1C=O  0.52  4.63
CC1(F)NC(=N)CO1 >> CC1=NC(=N)CO1.F  0.41  1.67
CC1(F)NC(=N)CO1 >> C=C1NC(=N)CO1.F  0.96  1.91
CC1(F)NC(=N)CO1 >> CC1(F)N=C(N)CO1  -0.14  2.26
CC1(F)NC(=N)CO1 >> CC(=O)NC(=N)CF  -0.06  3.28
CC1(F)NC(=N)CO1 >> C/C(F)=N\C(=N)CO  0.67  3.32
CC1(F)NC(=N)CO1 >> C=C(F)OCC(=N)N  1.18  3.57